Hydrogen shift, carried by another molecule: 5 computed examples (gas phase, electronic energies; relative to the pair in contact; products in contact; machine-learned potential, ±0.5 kcal/mol)

barrier, reaction energy in kcal/mol
Oc1ccco1.[Cl-] → O=C1CC=CO1.[Cl-]: 25.7, 1.3
CC(=O)Nc1ccco1.[Cl-] → C/C(O)=N/c1ccco1.[Cl-]: 30.6, 5.8
O=CC1CC1.[Cl-] → OC=C1CC1.[Cl-]: 48.9, 16.3
CC#Cc1ccco1.C[S-] → C=C=Cc1ccco1.C[S-]: 18.5, 3.4
CC(=O)NC=O.[Cl-] → C/C(O)=N\C=O.[Cl-]: 26.1, 15.5